Lowest calculated barriers found (electronic energies, gas phase; from a machine-learned potential, ±2 kJ/mol)

reaction, reaction energy, barrier (kJ/mol)
CC1=NSC(C)O1>>C/C=[S+]\N=C(\C)[O-],91,140
CC1=NSC(C)O1>>C=CO/C(C)=N\S,112,263
CC1=NSC(C)O1>>C[C-]1OC(C)N=[S+]1,141,291
CC1=NSC(C)O1>>C=C1NSC(C)O1,91,318
CC1=NSC(C)O1>>CC1=NSCCO1,18,381